Calculated reaction energies (gas phase, electronic energies; relative to separate molecules; ±3 kJ/mol)

C[C:1](C/C=C/C#N)=[O:2].[SiH4:3]>>C[CH:1](C/C=C/C#N)[O:2][SiH3:3]
broken Si3-H4; formed C1-H4, O2-Si3
ΔE -163 kJ/mol

CC(=O)C/[CH:1]=C/C#[N:2].[SiH4:3]>>CC(=O)C[CH2:1]C=C=[N:2][SiH3:3]
broken Si3-H4; formed C1-H4, N2-Si3
ΔE -85 kJ/mol

CC(=O)C/C=C/[C:1]#[N:2].[SiH4:3]>>CC(=O)C/C=C/[CH:1]=[N:2]/[SiH3:3]
broken Si3-H4; formed C1-H4, N2-Si3
ΔE -91 kJ/mol

CC(=O)C/[CH:1]=C/C#[N:2].[SiH4:3]>>CC(=O)C[CH:1](C=C=[NH:2])[SiH3:3]
broken Si3-H4; formed C1-Si3, N2-H4
ΔE -14 kJ/mol

FC/C=C/[C:1]#[N:2].[O+](=[CH2:3])[O-:4]>>FC/C=C/[C:1]1=[N:2][CH2:3]O[O:4]1
formed C1-O4, N2-C3
ΔE -238 kJ/mol

N#C/[CH:2]=[CH:1]/CF.[O+](=[CH2:3])[O-:4]>>N#C[C@@H:2]1[C@@H:1](CF)[O:4]O[CH2:3]1
formed C1-O4, C2-C3
ΔE -264 kJ/mol